Computed reactions, easiest found (electronic energies, gas phase; products apart; closed-shell steps only; machine-learned potential)

product, barrier, reaction energy (kcal/mol)

# CC(=O)OC(C)C[N+](=O)[O-]
C=C(C)OC(C)=O.O=NO	55.6 ± 0.7	19.2 ± 0.7
CC(=O)OC(C)/C=[N+](\[O-])O	65.8 ± 0.7	13.8 ± 0.7
C=[N+]([O-])OC(C)=O.CC=O	66.2 ± 0.7	38.6 ± 0.7
CC(=O)OC(C)CON=O	66.6 ± 0.7	1.9 ± 0.7
CC(=O)OC(C)/C=[N+](/[O-])O	67.2 ± 0.7	15.7 ± 0.7
C=C/C=[N+](/[O-])O.CC(=O)O	79.9 ± 0.7	26.7 ± 0.7

---

# C=C/N=C(\NOC)OC
C/C=N\C(=N\OC)OC	27.5 ± 0.6	-2.5 ± 0.6
CONC1(OC)CC=N1	46.7 ± 0.6	15.6 ± 0.6
COC/C=N\C(=N)OC	53.7 ± 2.1	-33.7 ± 0.6